Lowest calculated barriers found (electronic energies, gas phase; products apart)

reaction, barrier, reaction energy (kJ/mol)
CC/C(Br)=C(\CN)C(C)O -> C=C(/C(Br)=C/C)C(C)O.N | 226 ± 3 | 61 ± 3
CC/C(Br)=C(\CN)C(C)O -> CC[C@H](Br)[C@]1(CN)O[C@H]1C | 313 ± 3 | 37 ± 3
CC/C(Br)=C(\CN)C(C)O -> C=C/C(CN)=C(\Br)CC.O | 316 ± 3 | 62 ± 3
CC/C(Br)=C(\CN)C(C)O -> C=C([C@H](C)O)[C@](N)(Br)CC | 325 ± 9 | -14 ± 3
CC/C(Br)=C(\CN)C(C)O -> CC/C(Br)=C\CN.CC=O | 378 ± 3 | 73 ± 3
CN1C=CC(CN=O)CC1 -> C=NOC1C=CCCN1C | 141 ± 3 | -18 ± 3
CN1C=CC(CN=O)CC1 -> C=NO.CN1C=CC=CC1 | 174 ± 3 | 38 ± 3
CN1C=CC(CN=O)CC1 -> CN1CC[C@H]2C=NO[C@H]2C1 | 285 ± 3 | -91 ± 3
CN1C=CC(CN=O)CC1 -> C[NH+]1C=CC(CN=O)[CH-]C1 | 325 ± 3 | 305 ± 3
CN1C=CC(CN=O)CC1 -> C=CC(C/C=N/C)CN=O | 353 ± 3 | 63 ± 3